Addition, calculated barrier and reaction energy (gas phase, electronic energies; relative to separate molecules; closed-shell steps only; machine-learned potential, ±0.8 kcal/mol)

barrier, reaction energy in kcal/mol
CC(=N)NC=O.N/C=C(\F)PF>>C=C(NC=O)N[C@@H](N)[C@H](F)PF  43.8  -4.2
CCCS.FCC1C=CC1>>CCCS[C@H]1C[C@H](CF)C1  43.8  -28.4
CC/C=C/C1=COO1.OC=C=CS>>CCC(/C=C1\COO1)SC=C=CO  24.6  -23.3
C=CCCBN.NC(F)CO>>NBCCCCOCC(N)F  60.8  -10.9
FC1=CNNC1.S=C/C(Br)=C/Cl>>F[C@@]1([C@@H](S)/C(Br)=C/Cl)C=NNC1  14.3  -39.2
CCC1=C2CC12.COC(Br)C#N>>CO[C@@H](Br)C(=N)[C@@H](C)C1=C2C[C@H]21  90.0  -8.2
C1=CNCCC1.CNC1=C(F)C1>>CN[C@@H]1C[C@@]1(F)[C@H]1C=CCCN1  26.4  -48.0
CPC1(C)CS1.O=C=C=C(O)Br>>CP(/C(C=O)=C(\O)Br)C1(C)CS1  45.1  -38.6
CC(=O)C(=O)F.O=CC=C=C=S>>C=C(OC(=C=S)CC=O)C(=O)F  39.8  -9.9
FC1C=CSC1.O=C(O)C12[CH-][S+]1O2>>O=C(O[C@@H]1C[C@@H](F)CS1)C12[CH-][S+]1O2  24.9  -13.3
C/C(CCl)=N/P.C=C1CN2SC12>>C/C(CCl)=N/PC[C@@H]1CN2S[C@@H]12  36.1  -30.1
C=CC1(C)C=C1.CN1CC1=C=N>>CN1CC1(C#N)CCC1(C)C=C1  13.1  -64.5
C=C(S)C(O)Br.C=C1CN(O)C1>>C[C@@](S)(CC1=CN(O)C1)[C@@H](O)Br  35.3  -25.7
ClOC1=CC1.O=C1NCOO1>>O[C@@]1([C@@H]2C=C2OCl)NCOO1  33.8  -0.6
C#CC1C=C1.CCC(C)=N>>C=C(N/C(C)=C\C)C1C=C1  39.1  -32.0